Calculated start, saddle point and product (gas phase, no zero-point energy; ±1.2 kcal/mol)

CCC=C=CBr → C#CC(Br)CC ([1,3] shift of a group)

13
reactant, positions in Å
C 0.729 0.388 -0.035
C 0.662 0.528 1.264
C 0.572 0.667 2.555
C -0.466 0.382 -0.946
C -0.600 -0.946 -1.684
Br 0.355 -0.827 3.708
H 1.706 0.246 -0.488
H 0.610 1.609 3.077
H -0.357 1.191 -1.671
H -1.362 0.588 -0.363
H -1.437 -0.920 -2.379
H -0.761 -1.763 -0.981
H 0.303 -1.167 -2.252

13
transition state, 50.3 kcal/mol above the reactant
C 0.730 0.478 -0.039
C 0.768 1.324 1.027
C 0.684 1.531 2.240
C -0.483 0.256 -0.867
C -0.625 -1.189 -1.326
Br 0.284 -1.224 2.279
H 1.665 0.034 -0.366
H 0.657 1.917 3.231
H -0.389 0.908 -1.744
H -1.361 0.587 -0.313
H -1.475 -1.291 -1.996
H -0.769 -1.837 -0.464
H 0.268 -1.519 -1.858

13
product, +0.1 kcal/mol relative to the reactant
C 0.609 -0.049 0.475
C 0.745 1.162 1.263
C 0.837 2.189 1.886
C -0.563 0.014 -0.496
C -0.644 -1.186 -1.423
Br 0.412 -1.577 1.698
H 1.536 -0.260 -0.053
H 0.929 3.091 2.438
H -0.430 0.931 -1.076
H -1.483 0.129 0.077
H -1.428 -1.041 -2.164
H -0.863 -2.096 -0.869
H 0.296 -1.332 -1.955

Changing bonds at start, saddle and product (Å; atoms numbered as listed): C3–Br6 1.90, 2.78, 3.79; C1–Br6 3.95, 2.91, 1.97